Lowest calculated barriers found (gas phase, no zero-point energy; products apart; closed-shell steps only; machine-learned potential)

product, barrier, reaction energy (kJ/mol)

From CN[C@H](C)[C@@H](C)OC=N
C[C@H]1O[C@H](N)N(C)[C@@H]1C	172 ± 3	-44 ± 3
C=CC(C)NC.NC=O	197 ± 3	30 ± 3
C/C=C(\C)NC.NC=O	218 ± 3	0 ± 3
C.C/N=C/C(C)OC=N	354 ± 9	61 ± 3
CNC(C)C(C)=O.[CH]N	397 ± 3	222 ± 3

From C=C=C1CCC/C1=N/C
C=CC1=C(N=C)CCC1	108 ± 3	-57 ± 3

From CC#CC1=CCO1
C=CC(=O)C#CC	117 ± 1	-109 ± 1
C=C=C=C1CCO1	280 ± 1	21 ± 1
C=C=C=C=CCO	319 ± 1	30 ± 1
CC1=C=C=CCO1	343 ± 1	113 ± 1
CC=C=C1C=CO1	366 ± 2	28 ± 1

From C[C@H]1OCNN(C)[C@H]1C
C=NN(C)[C@@H](C)[C@@H](C)O	278 ± 3	18 ± 3
C=CC(C)N(C)NCO	305 ± 3	68 ± 3
C=N[C@@H](C)[C@@H](C)OCN	313 ± 3	-35 ± 3

From CC[C@H](C=N)[C@@H](C)S
C=CS.CC/C=C\N	232 ± 2	110 ± 2
C/C=C(\C=N)CC.S	274 ± 3	66 ± 2
CC/C(=C/N)C(C)S	299 ± 2	-3 ± 2
CC=S.CCCC=N	331 ± 2	92 ± 2
C.CCC(C=N)C=S	386 ± 9	83 ± 2
C#N.CCCC(C)S	416 ± 3	34 ± 2

From FC#CC1(Cl)CCO1
FC(Cl)=C=C1CCO1	142 ± 2	-64 ± 2
F[C]/C(Cl)=C1/CCO1	166 ± 3	54 ± 2
Cl.FC#CC1=CCO1	166 ± 2	85 ± 2
FC1=C=C(Cl)CCO1	204 ± 2	-87 ± 2
O=CCC(Cl)=C=CF	230 ± 3	-129 ± 2
C=C(Cl)C#CF.C=O	238 ± 9	48 ± 2
C=C.O=C(Cl)C#CF	261 ± 2	9 ± 2